[1,5] hydrogen shift: 15 computed examples (gas phase, electronic energies; closed-shell steps only; from a machine-learned potential)

(reaction energy, barrier; kJ/mol)
- C/N=C1\N=NCC=C1[SiH3] → CNc1nnccc1[SiH3]: -121 ± 3, 265 ± 3
- C#CCC(C)([O-])OC → [C-]#CCC(C)(O)OC: +40 ± 1, 134 ± 1
- O=NC(=C=C=S)CCl → O=N/C(C#CS)=C/Cl: -4 ± 9, 255 ± 9
- C/C(O)=C/N=C=O → CC(=O)/C=N\C=O: +65 ± 2, 222 ± 2
- C/N=C(\C)C1=C(C)C1 → C=C1C/C1=C(\C)NC: -4 ± 2, 158 ± 2
- C/C(Br)=N\C#CN → CC(Br)N=C=C=N: +34 ± 2, 343 ± 2
- NCCCC1=CCC=C=N1 → NCCCC1=NC#CCC1: +95 ± 3, 254 ± 3
- C=C=NC(=C)C#CCO → C=C=NC(C)=C=C=CO: +11 ± 3, 275 ± 3
- C=C/C(=N\CN)C(C)(C)Cl → C/C=C(\N=C\N)C(C)(C)Cl: -64 ± 3, 131 ± 3
- CC1=CC(Cl)=CCO1 → CC1C=C(Cl)C=CO1: +8 ± 2, 208 ± 2
- C/C(Br)=N\C#CN → C=C(Br)N=C=CN: -8 ± 2, 209 ± 2
- CC1=CC=C(Br)C1Cl → CC1=C(Cl)C(Br)C=C1: -10 ± 2, 150 ± 3
- CCCC([O-])(Cc1cccs1)OC → CCCC(O)(Cc1[c-]ccs1)OC: +90 ± 4, 107 ± 4
- C=C1NO/C1=C(\C)N=C=N → C=C1NOC1/C(C)=N\C#N: -15 ± 3, 230 ± 3
- CC1C=CN=CO1 → CC1=CC=NCO1: -1 ± 2, 203 ± 2